Calculated relative energies of isomers, kcal/mol (gas phase, electronic energies; best shapes found)

[O-]c1cccc(C2CO2)c1  0.0
Oc1[c-]c(C2CO2)ccc1  34.6 ± 0.4
Oc1[c-]ccc(C2CO2)c1  38.4 ± 0.4
O=CCOc1c[c-]ccc1  40.3 ± 0.4
Oc1cccc([C-]2CO2)c1  41.4 ± 0.4
Oc1cccc(C2[CH-]O2)c1  48.0 ± 0.4

---

CC1(O)OCOC1=O  0.0
CC(=O)C(=O)OCO  3.1 ± 0.3
CC(=O)C1(O)OCO1  24.7 ± 0.3

---

CCC(O)CNC=O  0.0
CCC(CN)OC=O  4.7 ± 0.6
NC[C@H]1CC[C@H](O)O1  8.6 ± 0.6
CC[C@H]1CN[C@H](O)O1  9.4 ± 0.6

---

SCC1PCS1  0.0
PCSCC=S  9.5 ± 0.4
PCS/C=C/S  9.6 ± 0.4

---

CCC1=C(S)C(F)OC1=O  0.0
CC[C@H]1C(=O)O[C@H](F)C1=S  6.6 ± 0.7
CCC(=C=O)C(=S)C(O)F  23.7 ± 0.7
CC/C(C=O)=C1\SC1(O)F  39.0 ± 0.7
CCC(=C=O)[C@]1(S)O[C@H]1F  51.7 ± 0.7

---

C[C@H]1CP[C@@]1(C)F  0.0
C=C(F)C(C)CP  6.2 ± 0.5
C[C@]1(F)C[C@@H]1CP  14.2 ± 0.5

---

CS(=O)(=O)c1cccc([O-])c1  0.0
CS(=O)(=O)C1=CC=C/C1=C\[O-]  6.6 ± 0.8
C=S(=O)([O-])c1cccc(O)c1  26.8 ± 0.8
CS(=O)(=O)c1[c-]c(O)ccc1  31.4 ± 0.8
C=S(=O)(O)c1cccc([O-])c1  48.6 ± 0.8

---

Cc1csc(C)c1N  0.0
C=C=C(N)/C(C)=C\S  52.5 ± 0.6
C=C=C(N)C(C)C=S  53.5 ± 0.6

---

C=CC=C1CC(C(=O)OC)C1  0.0
CC/C=C1\C=C(C(=O)OC)C1  3.0 ± 0.4
C/C=C\[C@@]12C[C@]1(C(=O)OC)C2  15.9 ± 0.4

---

[O-]c1cccc(C(F)F)c1  0.0
Oc1[c-]c(C(F)F)ccc1  33.2 ± 0.7
Oc1[c-]ccc(C(F)F)c1  38.0 ± 0.7
Oc1cccc([C-](F)F)c1  40.8 ± 0.7
Oc1cc[c-]c(C(F)F)c1  46.0 ± 0.7
Oc1c[c-]cc(C(F)F)c1  49.8 ± 0.7
O=C1C=C(C(F)F)C=[C-]C1  60.6 ± 0.7